Easiest reactions found, calculated (gas phase, no zero-point energy; products apart; closed-shell steps only; machine-learned potential, ±0.4 kcal/mol)

Reactant: CCC1(CC)C=CCO1
Product: C=C.CCC1=CCCO1
Barrier: 62.4 kcal/mol
Reaction energy: +24.7 kcal/mol

Reactant: CCC1(CC)C=CCO1
Product: C/C=C(/C=C\CO)CC
Barrier: 69.4 kcal/mol
Reaction energy: +13.8 kcal/mol

Reactant: CCC1(CC)C=CCO1
Product: CC[C@]12CC[C@H]1CCO2
Barrier: 103.0 kcal/mol
Reaction energy: +2.3 kcal/mol